Calculated reaction path (electronic energies, gas phase; ±0.6 kcal/mol)

C/C(O)=C\CN(C)N → C=CC(C)O.C=NN

Reactant (Å):
C 1.34 -0.50 -2.03
C -0.11 -0.49 -1.69
O -0.87 -0.26 -2.80
C -0.66 -0.69 -0.48
C 0.10 -0.96 0.79
N 0.32 0.20 1.66
C -0.93 0.81 2.10
N 1.14 1.13 0.96
H 1.60 0.45 -2.51
H 1.96 -0.62 -1.16
H 1.54 -1.29 -2.75
H -1.80 -0.30 -2.56
H -1.74 -0.64 -0.41
H 1.08 -1.37 0.57
H -0.44 -1.69 1.39
H -1.54 0.05 2.59
H -1.50 1.24 1.27
H -0.71 1.59 2.82
H 1.52 1.77 1.64
H 0.56 1.69 0.32

Transition state (Å), 55 kcal/mol above it:
C 0.71 0.20 -1.81
C -0.58 -0.32 -1.25
O -1.62 -0.07 -2.11
C -0.66 -1.45 -0.38
C 0.28 -1.74 0.55
N 0.23 0.47 1.91
C -0.61 1.18 1.09
N 1.56 0.82 1.69
H 0.61 1.25 -2.07
H 1.51 0.09 -1.08
H 0.96 -0.35 -2.71
H -2.40 -0.54 -1.81
H -1.63 -1.94 -0.33
H 1.26 -1.30 0.54
H 0.09 -2.52 1.28
H -1.65 1.12 1.42
H -0.68 0.65 -0.03
H -0.30 2.19 0.83
H 2.09 0.59 2.52
H 1.68 1.80 1.46

Product (Å), at 15 kcal/mol:
C 0.43 0.33 -1.54
C -0.95 -0.25 -1.32
O -1.52 -0.43 -2.62
C -0.96 -1.55 -0.56
C 0.03 -2.02 0.19
N 0.73 0.78 2.31
C -0.14 1.62 1.89
N 1.99 0.86 1.75
H 0.35 1.25 -2.11
H 0.92 0.54 -0.59
H 1.04 -0.37 -2.11
H -2.38 -0.84 -2.52
H -1.89 -2.11 -0.62
H 0.97 -1.49 0.30
H -0.08 -2.95 0.73
H -1.14 1.54 2.27
H -1.56 0.47 -0.77
H 0.10 2.41 1.17
H 2.66 0.50 2.40
H 2.24 1.80 1.44

Bond lengths, start to saddle to product (Å; atoms in order): C5-N6 1.47, 2.60, 3.58; C7-H17 1.10, 1.23, 3.23; C2-H17 3.70, 1.56, 1.10